Easiest computed reactions found for COC(=O)OC[Si](C)(C)C, by partner (electronic energies, gas phase; reactants and products apart; closed-shell steps only; from a machine-learned potential, ±0.8 kcal/mol)

hydrogen bromide: COC(O)(Br)OC[Si](C)(C)C, barrier 14.2 kcal/mol, ΔE +8.4 kcal/mol
methanethiol: COC(=O)SC.C[Si](C)(C)CO, barrier 47.6 kcal/mol, ΔE +4.3 kcal/mol
hydroxylamine: COC(O)(ON)OC[Si](C)(C)C, barrier 41.9 kcal/mol, ΔE +3.6 kcal/mol
water: COC(=O)O.C[Si](C)(C)CO, barrier 52.5 kcal/mol, ΔE +4.5 kcal/mol
boron trifluoride: COB(F)F.C[Si](C)(C)COC(=O)F, barrier 37.3 kcal/mol, ΔE +20.8 kcal/mol
ammonia: CO.C[Si](C)(C)COC(N)=O, barrier 46.3 kcal/mol, ΔE +1.0 kcal/mol